Isomers by computed energy, kcal/mol (electronic energies, gas phase; best shapes found; from a machine-learned potential, ±0.5 kcal/mol)

isomer,energy
C/C(N)=C(/Br)CP,0.0
C[C@]1(Br)P[C@@]1(C)N,4.7
C=C(Br)C(C)(N)P,9.4
C[C@]1(Br)N[C@@]1(C)P,16.2

---

isomer,energy
[O-]CCCC(Cl)CO,0.0
OC[CH-]CC(Cl)CO,22.6
O[CH-]CCC(Cl)CO,39.9